Calculated relative energies of isomers, kJ/mol (gas phase, no zero-point energy; best shapes found; from a machine-learned potential, ±3 kJ/mol)

CC(=O)C(S)C(C)(O)O  0
CC(=S)C(O)C(C)(O)O  50
C=C(S)C(O)C(C)(O)O  74
CC(O)(O)[C@@H]1O[C@@]1(C)S  112

CC1CN(O)C=N1  0
C=CCN(O)C=N  63
[C-]#[N+]C(C)CNO  76
CC1CN(O)[C]N1  102

C[C@@H]1C[C@@H]2C=CN=C2CO1  0
C=C=NC1=CCC(C)OC1  102
C=C1N=C2CO[C@@H](C)C[C@H]12  131
C=C=N/C(=C/C=C/C)CO  152

BNC#CC/C(=C/C)C(C)=S  0
B/C(N)=C1\C=C(C(C)=S)C1C  21
BC(N)=C=C/C(=C/C)C(C)=S  79
BC(N)=C=C/C(C=C)=C(\C)S  91